Easiest reactions found, calculated (gas phase, no zero-point energy; reactants and products apart; closed-shell steps only; from a machine-learned potential)

product, barrier, reaction energy (eV)

From C=C=NC(N)(CS)NC
C/N=C(\N)CS.CC#N	0.45 ± 0.03	-0.84 ± 0.03
CC#N.CNC(=N)CS	0.61 ± 0.03	-0.83 ± 0.03
C/[NH+]=C(\N)C[S-].CC#N	0.67 ± 0.03	-0.38 ± 0.03
C=C/N=C(/N)NC.C=S	1.87 ± 0.03	0.47 ± 0.03
C=C1NC(N)(NC)CS1	2.13 ± 0.03	-1.07 ± 0.03


From CC1(F)NC1=S.C[C-]1[S+]2OC12O
C[C@](F)(C(=N)S)[C@@]1(C)SOC1=O	0.40 ± 0.04	-2.88 ± 0.04


From C=CC1CON1C
C=C/C=N/C.C=O	1.59 ± 0.09	-1.20 ± 0.02
C=C/C=N\C.C=O	1.68 ± 0.09	-1.04 ± 0.02


From C[C@H]1[C@H](SN)[C@@H]2C=CN[C@]12C
CC1=[NH+][CH-]C=C[C@@H](SN)[C@@H]1C	1.19 ± 0.03	0.69 ± 0.03
C[C@H]1[C@H](SN)[C@H]2C=C[C@]1(C)N2	1.98 ± 0.09	-0.28 ± 0.03
C[C@H]1[C@H](SN)[C@@H]2[C@@H](C=N)[C@@]21C	3.19 ± 0.09	0.80 ± 0.04
CC[C@H](SN)[C@@H]1C=CN=C1C	3.60 ± 0.03	-0.45 ± 0.03


From C=C1C(CO)=C[C@H](C)[Si@H]1F
C[C@H]1C=C2COC[C@@H]2[Si@@H]1F	3.09 ± 0.03	-0.10 ± 0.03
CC1=CC(CO)=C(C)[SiH]1F	3.28 ± 0.03	-0.04 ± 0.03
C=C1C=C(C)[SiH](F)C1=C.O	3.48 ± 0.03	0.26 ± 0.03
C=C1C=C[C@H](C)[Si@H]1F.C=O	3.99 ± 0.03	0.89 ± 0.03


From NC[C@]12C[C@H](CCC1=O)OO2
C=C(CN)OC(=O)CCC=O	1.95 ± 0.09	-1.93 ± 0.03
NCC1(OO)CC=CCC1=O	2.89 ± 0.04	0.58 ± 0.03


From OC#CNCF
C=NC#CO.F	2.24 ± 0.02	0.59 ± 0.02
O/C=[C-]/[NH+]=C\F	2.42 ± 0.02	1.11 ± 0.02
[O-]C=C=[NH+]CF	2.43 ± 0.02	-0.01 ± 0.02
O[C]/C=N\CF	3.19 ± 0.02	0.79 ± 0.02


From C=CNC(=O)O[SiH2]O
C=C/N=C(/O)O[SiH2]O	2.21 ± 0.02	0.91 ± 0.02
C=CN=C=O.O[SiH2]O	2.55 ± 0.02	1.11 ± 0.02
C=CNC=O.O=[SiH]O	3.16 ± 0.02	1.78 ± 0.02
C/C=N/C(=O)O[SiH2]O	3.22 ± 0.02	0.29 ± 0.02
O=C1NCCO[SiH2]O1	4.04 ± 0.02	0.19 ± 0.02
O[SiH2]OC1N=CCO1	4.60 ± 0.09	1.16 ± 0.02


From C[C@H]1C2=COC(=O)[C@H]21
C[C@H]1C2=C[C@H]21.O=C=O	1.85 ± 0.01	0.56 ± 0.01


From CC(N)(N)CCl.O=NC1=CC1
C[C@](N)(CCl)N[C@@H]1C/C1=N/O	0.35 ± 0.03	-2.07 ± 0.03
C[C@](N)(CCl)N[C@H]1C/C1=N/O	0.43 ± 0.03	-2.23 ± 0.03
CC(N)(N)[C@H](Cl)[C@@H]1C/C1=N/O	1.63 ± 0.03	-2.58 ± 0.03


From F/C=N\N=N\CC1CO1
OC/C=C/N=N/N=C\F	2.52 ± 0.03	-0.60 ± 0.03
CC(=O)C/N=N/N=C\F	2.69 ± 0.09	-1.20 ± 0.03
OC\C=C/N=N/N=C\F	2.70 ± 0.03	-0.59 ± 0.03
F/C=N\N/N=C/C1CO1	2.82 ± 0.03	-0.05 ± 0.03
F/C=N\N/N=C\C1CO1	3.05 ± 0.03	0.13 ± 0.03


From C=CC1C=C(C)C(C=N)=NN1
CC1=C(C=N)N2C[C@H]3[C@@H](N2)[C@@H]13	2.02 ± 0.03	0.28 ± 0.03
C=CC1=CC(C)=C(C=N)NN1	2.31 ± 0.03	0.12 ± 0.03